[R]c1ccc[nH]1 with hydrogen bromide (addition): calculated barriers for 16 substituents R (gas phase, no zero-point energy; relative to separate molecules; lowest routes found; from a machine-learned potential, ±0.6 kcal/mol)

R = carbamoyl: Br.NC(=O)c1ccc[nH]1 → NC(=O)C1=CCC(Br)N1

R,barrier / kcal/mol,reaction energy / kcal/mol
dimethylamino,15.7,-4.6
amino,17.3,-3.8
methoxy,17.9,-4.8
oxiranyl,18.1,0.4
dimethylphosphino,19.2,0.6
propargyl,20.1,-1.2
methylsulfinyl,20.4,2.4
2-thienyl,20.9,-0.8
aminomethyl,21.8,-1.6
vinyl,22.2,-0.7
methoxycarbonyl,24.3,3.7
formyl,25.8,4.0
cyano,28.3,3.2
methylsulfonyl,29.1,3.3
nitro,29.5,3.8
carbamoyl,30.3,3.7